Addition, calculated (electronic energies, gas phase; relative to separate molecules)

(reaction energy; kJ/mol)
CSC1=NC1C.N=C(Cl)CCl → CS[C@@]1([C@@](N)(Cl)CCl)N=C1C: -95 ± 3
COC#CPC.CSC(O)CO → CO/C(=C\PC)OCC(O)SC: -156 ± 4
C=C1C[Si]1(C)Cl.C=NC1CC=N1 → C=NC1=N[C@@H](C[C@H]2C[Si@@]2(C)Cl)C1: -158 ± 4
CCC(=O)C#N.FC1C=CS1 → CCC(=O)C(=N)C1C=C(F)S1: -70 ± 3
CC1CC=NP1.OCC1C=CN1 → C[C@@H]1C[C@H]([C@@H]2C=N[C@H]2CO)NP1: -123 ± 4
C/C=C1\OS1.O=CC/C=C/Cl → C[C@@H]([C@@H]1OS1)[C@@H](Cl)/C=C/C=O: -148 ± 3
C=C1C[Si]1(C)Cl.C=NC1CC=N1 → C[C@@]1(C/N=C2/CC=N2)C[Si@@]1(C)Cl: -163 ± 4
O=C1CC(=S)S1.SC#CC1=CC1 → O=C1C[C@@]([S-])([C@H]2CC2=C=C=[SH+])S1: 27 ± 9
C/C=C/CBr.O=C(O)SCO → CC(CCBr)OC(=O)SCO: -76 ± 3
CC1CC=NP1.OCC1C=CN1 → C[C@@H]1CCN([C@@H]2C=N[C@H]2CO)P1: -92 ± 4